[R]CC(N)C#N: computed barriers for 15 substituents R (gas phase, electronic energies; products apart; closed-shell steps only; lowest routes found; from a machine-learned potential)

R = 2-furyl: N#CC(N)Cc1ccco1 → Cc1ccco1.N#CC=N

barrier, reaction energy (kcal/mol)
R = vinyl, 52.8 ± 0.5, 23.1 ± 0.5
R = hydroxy, 75.9 ± 2.0, 27.8 ± 0.4
R = dimethylamino, 99.8 ± 0.6, 24.9 ± 0.6
R = 4-methylphenyl, 105.1 ± 0.8, 25.1 ± 0.8
R = 4-(trifluoromethyl)phenyl, 106.7 ± 1.1, 23.2 ± 1.1
R = 2-furyl, 107.5 ± 0.7, 23.1 ± 0.7
R = 4-fluorophenyl, 108.0 ± 0.8, 24.7 ± 0.8
R = cyano, 108.5 ± 0.5, 19.8 ± 0.5
R = trifluoromethyl, 110.6 ± 0.6, 18.7 ± 0.6
R = chloro, 110.6 ± 0.4, 22.7 ± 0.4
R = carbamoyl, 111.1 ± 0.6, 24.1 ± 0.6
R = methoxymethyl, 112.2 ± 0.6, 23.2 ± 0.6
R = difluoromethyl, 112.3 ± 0.6, 21.8 ± 0.6
R = cyanomethyl, 115.0 ± 0.6, 23.4 ± 0.6
R = acetamido, 116.1 ± 0.6, 26.1 ± 0.6